Computed reactions, easiest found (gas phase, electronic energies; reactants and products apart; closed-shell steps only)

Start: CC1=C2[C@H](C)[C@@H]2C=C1
→ C/C=C1/C=CC=C1C: Ea = 0.01 ± 0.01 eV   reaction energy -1.71 ± 0.01 eV
→ CC1=CCC2=C1C2C: Ea = 2.31 ± 0.01 eV   reaction energy +0.88 ± 0.01 eV

Start: C=N[C@H]1CC[C@H](F)C1=C
→ FC1=C2CCNC2CC1: Ea = 2.66 ± 0.03 eV   reaction energy -0.40 ± 0.03 eV
→ C=[NH+][C-]1CCC(F)C1=C: Ea = 2.95 ± 0.03 eV   reaction energy +0.84 ± 0.03 eV
→ F[C@H]1CCC2=NCC[C@@H]21: Ea = 3.57 ± 0.09 eV   reaction energy -0.94 ± 0.03 eV

Start: C=C(C)SC(F)=C=O
→ CC1=[S+]C(F)=C([O-])C1: Ea = 0.98 ± 0.02 eV   reaction energy 0.00 ± 0.03 eV
→ C[C@]12CC(=O)[C@@]1(F)S2: Ea = 1.07 ± 0.03 eV   reaction energy -0.56 ± 0.03 eV
→ C#CC.O=CC(F)=S: Ea = 2.51 ± 0.03 eV   reaction energy +0.96 ± 0.02 eV
→ CC(=S)COC#CF: Ea = 2.53 ± 0.03 eV   reaction energy +2.03 ± 0.02 eV
→ C=C=C.O=CC(F)=S: Ea = 2.55 ± 0.03 eV   reaction energy +1.02 ± 0.02 eV

Start: CBC.O=N[C@H]1O[C@H]1Cl
→ CB(C)ON[C@H]1O[C@H]1Cl: Ea = 0.53 ± 0.03 eV   reaction energy -3.11 ± 0.03 eV
→ CBON(C)[C@H]1O[C@H]1Cl: Ea = 1.05 ± 0.03 eV   reaction energy -2.51 ± 0.03 eV
→ CB(C)[C@H]1O[C@H]1Cl.N=O: Ea = 1.44 ± 0.03 eV   reaction energy -0.49 ± 0.09 eV

Start: CC1=NC1N=O.NCOC(=O)F
→ C.O=NC1N=C1NCOC(=O)F: Ea = 3.92 ± 0.04 eV   reaction energy +0.13 ± 0.04 eV

Start: C=CN=C=CC
→ C/C=C1\CC=N1: Ea = 1.63 ± 0.02 eV   reaction energy -0.08 ± 0.02 eV
→ C=CC1=NC1C: Ea = 2.51 ± 0.02 eV   reaction energy +0.26 ± 0.02 eV
→ CC1=CN=CC1: Ea = 2.89 ± 0.02 eV   reaction energy -1.27 ± 0.02 eV
→ CC#C/N=C/C: Ea = 3.54 ± 0.02 eV   reaction energy +0.19 ± 0.02 eV